[R]COP(C)(=O)OC: calculated barriers against R (gas phase, electronic energies; products apart; closed-shell steps only; lowest routes found; ±0.6 kcal/mol)

R = bromo: COP(C)(=O)OCBr → C=[P+]([O-])OC.OCBr

| R | barrier relative to R = H (kcal/mol) | reaction energy (kcal/mol) |
|---|---|---|
| H | 0.0 | 71.3 |
| 2-hydroxyethyl | 2.1 | 70.4 |
| isopropyl | 2.3 | 71.9 |
| bromo | 3.2 | 69.4 |
| dimethylamino | 5.2 | 71.6 |
| methylthio | 5.5 | 68.6 |
| chloro | 5.7 | 69.2 |
(R = H: 72.8 kcal/mol)